Calculated relative energies of isomers, kcal/mol (electronic energies, gas phase; best shapes found; ±0.6 kcal/mol)

OB(O)C1C=CC=C1  0.0
C#CC/C=C/B(O)O  34.6
OB(O)/C=C/C1C=C1  52.4
OB(O)[C@H]1[C@]23C[C@@]12C3  58.9